Addition, calculated reaction energy (gas phase, electronic energies; relative to separate molecules; closed-shell steps only; from a machine-learned potential)

(reaction energy; kJ/mol)
- C=P.O=CC1CN1 → C=P[C@@H](O)[C@@H]1CN1: -65 ± 2
- CC(=O)NC1CN1.CC(=O)O → C/C(=N/C1CN1)OC(C)(O)O: 66 ± 3
- C=C(C)C1CN1.NO → C[C@@H](CON)[C@H]1CN1: -62 ± 2
- C1=CCC=C1.FCC1CN1 → FC[C@@]1([C@@H]2C=CCC2)CN1: -91 ± 3
- C=CC(=C)OC.NC1CN1 → CO/C(C)=C/CC1(N)CN1: -110 ± 3
- C1=CCC=C1.FCC1CN1 → FC[C@@H]1N[C@H]1[C@@H]1C=CCC1: -91 ± 3
- C1=CCC=C1.[SiH3]C1CN1 → [SiH3][C@@H]1N[C@@H]1[C@H]1C=CCC1: -87 ± 3
- C1N[C@@H]1[C@@H]1CO1.C=CC=C → C/C=C\C[C@@H]1O[C@@H]1[C@@H]1CN1: -102 ± 3
- C=C(C)C1CN1.N → C[C@@H](CN)[C@H]1CN1: -53 ± 2
- Fc1ccc(C2CN2)cc1.c1c[nH]cn1 → Fc1ccc([C@@H]2N[C@H]2[C@@H]2N=CCN2)cc1: 10 ± 4